[4+2] cycloaddition, calculated (electronic energies, gas phase; relative to separate molecules; closed-shell steps only; machine-learned potential)

reaction energy in kJ/mol
NC(=S)C(=O)O.S=CC1=NS1 | NC(=S)C1(O)OSC=C2SN21 | +21 ± 3
C#CC(N)=C=S.O=c1oocc1[SiH3] | NC1=C=C[C@@H]2OOC(=O)[C@]2([SiH3])C1=S | -91 ± 4
NC(=S)C(=O)O.S=CC1=NS1 | NC1=C(O)OSC(C2=NS2)S1 | +66 ± 3
C#CC(=N)SC.CC(F)C(F)=S | CSC1=C=C[C@@](F)([C@H](C)F)SN1 | -8 ± 4
C=NCONC.O=C1C/C1=C\Cl | CNOCN1COC2=C(C2)C1Cl | -28 ± 4
CC#CC#CBr.NC(N)C(=O)Br | CC1=C=C=C(Br)C(Br)(C(N)N)O1 | +48 ± 4
Cc1csc(S)c1.N=C(O)C(=O)O | C[C@@]12C=C(S)S[C@@H]1OC(O)=C(O)N2 | +125 ± 4
C#C/N=C/SC.CC(Br)C=C=N | CS[C@@H]1N=C=CC(=N)[C@H]1[C@H](C)Br | -114 ± 4
N#CN=S.O=C1CCC1 | C1=NSOC2(CCC2)N=1 | -11 ± 9
C#CC(N)=C=C.CC1(F)NC1=S | C=C1S[C@@]2(C=C=C1N)N[C@]2(C)F | -182 ± 4
CC/C(Br)=N\O.O/C=C\C1=CC1 | CC[C@@]1(Br)[C@@H](O)C=C2C[C@@H]2N1O | -99 ± 4
C=CC#CN=N.N=CC(O)N=S | N=CC(O)N1CC=C=C(N=N)S1 | -132 ± 9